Computed reactions, easiest found (electronic energies, gas phase; reactants and products apart; closed-shell steps only; machine-learned potential)

C[C@@H]1CP(O)[C@@H](C)C1(C)C
- C=CC(C)(C)C(C)CPO: barrier 240 ± 3 kJ/mol; reaction energy +115 ± 3 kJ/mol
- C[C@@H]1C=P[C@@H](C)C1(C)C.O: barrier 265 ± 3 kJ/mol; reaction energy +132 ± 3 kJ/mol  (loss of water)
- CC1=PCC(C)C1(C)C.O: barrier 270 ± 3 kJ/mol; reaction energy +112 ± 3 kJ/mol  (loss of water)
- CC(C)C(C)(C)C(C)P=O: barrier 288 ± 3 kJ/mol; reaction energy +84 ± 3 kJ/mol

* * *

C=C(C)C(C)(F)NCO
- C=C(C)/C(C)=N\CO.F: barrier 176 ± 3 kJ/mol; reaction energy +63 ± 3 kJ/mol  (loss of hydrogen fluoride)
- C=C(C)C(C)(N)F.C=O: barrier 189 ± 3 kJ/mol; reaction energy +65 ± 3 kJ/mol  (loss of formaldehyde)
- C=NC(C)(F)C(=C)C.O: barrier 246 ± 3 kJ/mol; reaction energy +55 ± 3 kJ/mol  (loss of water)
- CC1(F)NCOC1(C)C: barrier 254 ± 3 kJ/mol; reaction energy -51 ± 3 kJ/mol
- CC(C)=C(C)F.N=CO: barrier 254 ± 3 kJ/mol; reaction energy +31 ± 3 kJ/mol
- C=C(C)C(=C)F.NCO: barrier 324 ± 3 kJ/mol; reaction energy +95 ± 3 kJ/mol
- C/C(F)=C(/C)CO.C=N: barrier 325 ± 3 kJ/mol; reaction energy +117 ± 3 kJ/mol
- C[C@@H]1CN(CO)[C@]1(C)F: barrier 375 ± 9 kJ/mol; reaction energy +23 ± 3 kJ/mol

* * *

C[C@@]1(Cl)C[C@@H]1O.NC(N)=C=C=S
- C[C@@]1(Cl)C[C@@H]1OC(=S)C=C(N)N: barrier 125 ± 4 kJ/mol; reaction energy -173 ± 4 kJ/mol  (addition)
- NC(N)=C=C(S)C[C@@]1(Cl)C[C@@H]1O: barrier 320 ± 4 kJ/mol; reaction energy -18 ± 4 kJ/mol  (addition)

* * *

COCCC(C)(C)C(C)C
- C=CC(C)(C)C(C)C.CO: barrier 299 ± 2 kJ/mol; reaction energy +64 ± 2 kJ/mol  (loss of methanol)
- C=O.CCC(C)(C)C(C)C: barrier 370 ± 9 kJ/mol; reaction energy +36 ± 2 kJ/mol  (loss of formaldehyde)

* * *

O[C@@]12NC=C1C[C@H]2Cl
- N=CC1=C(O)C(Cl)C1: barrier 76 ± 2 kJ/mol; reaction energy -186 ± 2 kJ/mol  (ring opening)
- N=C[C@@H]1C[C@@H](Cl)C1=O: barrier 223 ± 2 kJ/mol; reaction energy -202 ± 2 kJ/mol

* * *

CCCCP(C)CN
- C=N.CCCCPC: barrier 271 ± 9 kJ/mol; reaction energy +102 ± 2 kJ/mol
- C=P(C)(N)CCCC: barrier 321 ± 3 kJ/mol; reaction energy +30 ± 2 kJ/mol  ([1,2] shift of a group)
- CCCCCPCN: barrier 554 ± 9 kJ/mol; reaction energy +23 ± 2 kJ/mol

* * *

O/C(F)=C/CS.O=C=C=NO
- O=C(F)C(CS)C(O)=C=NO: barrier 37 ± 3 kJ/mol; reaction energy -168 ± 3 kJ/mol  (addition)

* * *

C=CC(=N)CS.CC(Cl)=C=C=O
- CC1(Cl)NC(CS)=CCC1=C=O: barrier 46 ± 4 kJ/mol; reaction energy -225 ± 4 kJ/mol  ([4+2] cycloaddition)
- CC1(Cl)CC=C(CS)NC1=C=O: barrier 87 ± 4 kJ/mol; reaction energy -194 ± 4 kJ/mol  ([4+2] cycloaddition)
- C=CC(=N)CSC(C)(Cl)C=C=O: barrier 131 ± 9 kJ/mol; reaction energy -130 ± 4 kJ/mol  (addition)
- C[C@@]1(Cl)C#CO[C@H](C(=N)CS)C1: barrier 183 ± 4 kJ/mol; reaction energy +110 ± 4 kJ/mol  ([4+2] cycloaddition)